Calculated start, saddle point and product (electronic energies, gas phase; ±0.7 kcal/mol)

CC1=C(Cl)C(N)CCB1O → CC1=C(Cl)C=CCB1O.N (loss of ammonia)

Reactant (Å):
C 0.1 1.2 2.4
C -0.0 0.5 1.1
C 1.0 0.1 0.4
Cl 2.6 0.4 1.1
C 1.1 -0.6 -0.9
N 2.1 -0.1 -1.8
C -0.3 -0.4 -1.6
C -1.5 -0.8 -0.8
B -1.4 0.1 0.6
O -2.5 0.5 1.3
H 0.7 2.1 2.4
H -0.9 1.5 2.8
H 0.5 0.6 3.2
H 1.2 -1.7 -0.7
H 2.1 -0.6 -2.6
H 3.0 -0.2 -1.3
H -0.2 -1.1 -2.5
H -0.3 0.6 -2.0
H -1.4 -1.8 -0.5
H -2.4 -0.6 -1.3
H -3.3 0.2 0.9

Transition state (Å), 72.1 kcal/mol above it:
C 0.2 1.0 2.5
C -0.0 0.3 1.2
C 1.0 -0.1 0.5
Cl 2.7 0.1 1.1
C 1.0 -0.7 -0.9
N 1.8 0.1 -1.9
C -0.4 -0.7 -1.6
C -1.6 -0.7 -0.7
B -1.4 0.1 0.6
O -2.5 0.7 1.2
H 0.8 1.9 2.5
H -0.8 1.3 3.0
H 0.6 0.3 3.2
H 1.5 -1.7 -0.8
H 2.3 -0.4 -2.6
H 2.5 0.8 -1.4
H -0.4 -1.4 -2.4
H 0.8 0.5 -2.3
H -1.9 -1.7 -0.4
H -2.5 -0.4 -1.3
H -3.3 0.6 0.8

Product (Å), at 7.0 kcal/mol:
C -0.1 1.0 2.6
C -0.3 0.3 1.3
C 0.7 -0.1 0.5
Cl 2.4 0.2 1.0
C 0.6 -0.9 -0.7
N 3.0 0.5 -2.7
C -0.6 -1.3 -1.2
C -1.9 -0.9 -0.5
B -1.7 -0.1 0.9
O -2.8 0.2 1.6
H 0.5 1.9 2.4
H -1.0 1.3 3.1
H 0.5 0.4 3.3
H 1.5 -1.1 -1.2
H 3.6 1.0 -3.3
H 3.3 0.7 -1.8
H -0.7 -1.8 -2.1
H 2.0 0.9 -2.8
H -2.4 -1.9 -0.3
H -2.6 -0.4 -1.2
H -3.6 -0.0 1.3

Bond lengths, start to saddle to product (Å; atoms in order): C5-N6 1.46, 1.55, 3.39; C7-H18 1.09, 1.78, 3.77; N6-H18 2.53, 1.12, 1.01